Loss of acetaldehyde, calculated barrier and reaction energy (electronic energies, gas phase; products apart; closed-shell steps only; machine-learned potential)

(barrier, reaction energy; kcal/mol)
C/N=C\[C@](C)(N)[C@H](C)O → C/N=C\C(C)N.CC=O: 89.6 ± 0.6, 15.4 ± 0.6
CCO[C@](C)(CS)[C@H](C)O → CC=O.CCOC(C)CS: 95.3 ± 0.7, 14.7 ± 0.7
CC(=O)C1(C)C=C1O → CC1=CC1=O.CC=O: 75.3 ± 0.3, 10.3 ± 0.3
CC#C/C(N)=N/C(C)O → CC#CC(=N)N.CC=O: 44.1 ± 0.6, 12.5 ± 0.6
CCOC(C)O → CC=O.CCO: 46.0 ± 0.2, 14.6 ± 0.2
C=CO[C@H](O)[C@H](C)N=O → CC(C=O)N=O.CC=O: 35.2 ± 0.6, 4.2 ± 0.6
CCOC(=O)CCl → CC=O.O[C]CCl: 103.0 ± 0.5, 74.5 ± 0.5
C=CCNOCC → C=CCN.CC=O: 74.6 ± 0.5, -26.5 ± 0.5
C=CO[C@](C)(F)O[C@@H](C)F → C=C(F)OC(C)F.CC=O: 64.8 ± 0.8, 19.9 ± 0.7
C=C=C(C=C)OCC → C=CC#CC.CC=O: 51.3 ± 0.3, 4.3 ± 0.3
CC(=O)C1(N)CCCC1 → CC=O.NC1=CCCC1: 79.3 ± 0.6, 24.2 ± 0.6
CCOC1(N)CC1=N → CC=O.NC1=C(N)C1: 59.6 ± 0.6, 20.1 ± 0.6